[1,5] hydrogen shift: 20 computed examples (electronic energies, gas phase; closed-shell steps only)

reaction energy in kJ/mol
CC1=C(N=O)OCOC1 | CC1=COCO/C1=N\O | -92 ± 3
C=C(C)P1CC=C1N | CC(C)=[P+]1CC=C1[NH-] | 216 ± 9
CSN=C=C=C(C)N | C=C(N)C#CNSC | 44 ± 2
C=C/C(=C(\C)S)C(O)S | C=C(S)/C(=C\C)C(O)S | 4 ± 3
COC/[O+]=C(\C)CCBr | C=[O+]COC(C)CCBr | 48 ± 3
B/C(C(=C)S)=C(\P)CC | BC(/C(P)=C\C)=C(/C)S | -26 ± 3
C=CC(C#CON)=C(O)O | C/C=C(/C#CON)C(=O)O | -75 ± 3
CC(=C=C=O)C1(C)CC1 | C=C(C#CO)C1(C)CC1 | 82 ± 2
CC(F)/C(Cl)=C(/S)N=O | C/C(F)=C(Cl)\C(S)=N/O | -54 ± 3
C=NC#CC(C)CN | CN=C=C=C(C)CN | -3 ± 2
C=N/C(C)=C(\C)CF | C=C(CF)/C(C)=N\C | 1 ± 2
CC1=CC=C(CN)C1 | CC1C=CC(CN)=C1 | 9 ± 2
CC(=O)OC(=[NH2+])CC(C)(C)C | CC(=[OH+])OC(=N)CC(C)(C)C | 129 ± 3
CS(=O)NC(=O)O | C[S+](O)NC(=O)[O-] | 91 ± 2
C=CC1=C(C(=C)NC)OC1 | C=CC1=CO/C1=C(\C)NC | 37 ± 3
CN/C(=C\C=N)CO | C/N=C(/C=C\N)CO | 8 ± 2
C/C=C/C(/N=C(/C)F)=C(/C)O | C=C(O)C(/C=C/C)=N\C(C)F | 41 ± 3
O=C1CNC/C1=N/O | O=NC1=C(O)CNC1 | 61 ± 2
CS(=O)N(C(=O)O)c1cccs1 | C[S+](O)N(C(=O)[O-])c1cccs1 | 79 ± 4
CC(=O)C(C)=C=N | C/C(O)=C(\C)C#N | -63 ± 2